Computed reactions, easiest found (gas phase, no zero-point energy; relative to separate molecules; ±0.7 kcal/mol)

Reactant: C#N.FC(F)(F)OC1CO1
Product: N#CC(CO)OC(F)(F)F
Reaction energy: -32 kcal/mol
Barrier: 52 kcal/mol

Reactant: C#N.FC(F)(F)OC1CO1
Product: N#CCC(O)OC(F)(F)F
Reaction energy: -45 kcal/mol
Barrier: 64 kcal/mol